Computed reactions, easiest found (gas phase, electronic energies; products apart; from a machine-learned potential)

product, reaction energy, barrier (kcal/mol)

# C/C=N/C(C)(CO)N=O
C/C=N/C(C)=N/O.C=O	0.8 ± 0.6	28.5 ± 0.6  (loss of formaldehyde)
C/C(CO)=N/O.CC#N	-16.7 ± 0.6	36.1 ± 0.6
C=O.CC/N=C(/C)N=O	22.2 ± 2.1	50.7 ± 0.6  (loss of formaldehyde)
C[C@H]1N[C@](C)(N=O)CO1	-9.0 ± 0.6	56.2 ± 0.6